Computed reactions, easiest found (electronic energies, gas phase; reactants and products apart; closed-shell steps only; machine-learned potential)

**CC1=C(C)C(=O)C(=C=S)P1**
  CC1=C([O-])C(C#[S+])=PC1C   energy change +37.0 ± 2.1 kcal/mol, activation energy 40.3 ± 2.1 kcal/mol
  CC1=C(C)P2C(=S)C2C1=O   energy change +8.6 ± 0.7 kcal/mol, activation energy 45.9 ± 0.7 kcal/mol
  CC1=C(C)C(=O)C(C=S)=P1   energy change +3.5 ± 0.7 kcal/mol, activation energy 53.9 ± 0.7 kcal/mol
  CC1=PC(=C=S)C(O)=C1C   energy change +4.4 ± 0.7 kcal/mol, activation energy 88.2 ± 0.7 kcal/mol
**C=C(C)/C=C(/F)C(=O)CC**
  CCC1=C(F)C=C(C)CO1   energy change -2.1 ± 0.7 kcal/mol, activation energy 23.8 ± 0.7 kcal/mol
  C/C=C1\OC(C)(C)C=C1F   energy change -7.0 ± 0.7 kcal/mol, activation energy 60.7 ± 0.7 kcal/mol
  CCC/C(C)=C\C(F)=C=O   energy change +16.3 ± 0.7 kcal/mol, activation energy 73.7 ± 0.7 kcal/mol
**C1[C@@H]2C[C@H]1[SiH2]2.CNSC**
  CN[SiH2][C@@H]1C[C@H](SC)C1   energy change -61.9 ± 0.6 kcal/mol, activation energy 29.7 ± 0.6 kcal/mol
  CNSC[SiH2]C1CCC1   energy change -39.4 ± 0.6 kcal/mol, activation energy 60.6 ± 0.7 kcal/mol
**CC(C)(O)C(=S)OC#CBr**
  CC(C)(O)[C]SC(Br)=C=O   energy change +12.2 ± 0.7 kcal/mol, activation energy 25.2 ± 0.7 kcal/mol
  CC1(C)OC(Br)[C]OC1=S   energy change +10.0 ± 0.7 kcal/mol, activation energy 72.6 ± 0.7 kcal/mol
**C=C(C)/C=C(\O)C=N**
  CC(C)=CC(=O)C=N   energy change -0.9 ± 0.6 kcal/mol, activation energy 30.7 ± 0.6 kcal/mol
  CC1=CC(O)(C=N)C1   energy change +16.0 ± 0.6 kcal/mol, activation energy 58.1 ± 0.6 kcal/mol
**C[C@H]1[SiH2]C[C@H]1Cl**
  C/C=C/C[SiH2]Cl   energy change -33.0 ± 0.4 kcal/mol, activation energy 40.9 ± 0.5 kcal/mol
**C/C=C(/C)C1NC(=O)C1=S**
  C=C/C(C)=C\NC(=O)C=S   energy change -7.7 ± 0.7 kcal/mol, activation energy 47.1 ± 2.1 kcal/mol
  CC1=CNC(=C=S)OC1C   energy change +19.6 ± 0.7 kcal/mol, activation energy 60.2 ± 0.7 kcal/mol
  C/C=C(/C)C1N=C(O)C1=S   energy change +12.9 ± 0.7 kcal/mol, activation energy 63.3 ± 0.7 kcal/mol
  CCC1(C)C=NC(=O)C1=S   energy change -14.7 ± 0.7 kcal/mol, activation energy 68.7 ± 0.7 kcal/mol
**B/C(C)=C(/CC)C(C)Cl**
  BC(C)(Cl)/C(=C\C)CC   energy change +6.5 ± 0.6 kcal/mol, activation energy 48.4 ± 0.6 kcal/mol
  B/C(C)=C(\C=C)CC.Cl   energy change +16.7 ± 0.6 kcal/mol, activation energy 50.8 ± 0.7 kcal/mol
  B[C@H](C)[C@](Cl)(C=C)CC   energy change +7.2 ± 0.6 kcal/mol, activation energy 76.6 ± 2.1 kcal/mol
  BC(=C)C(=C)C(C)Cl.C   energy change +20.4 ± 0.6 kcal/mol, activation energy 76.6 ± 2.1 kcal/mol
**CC[C@H]1[C@H](C)N(OC)[C@@H]1F**
  CC[C@@H]1C(F)=N[C@H]1C.CO   energy change -15.8 ± 0.7 kcal/mol, activation energy 66.8 ± 0.7 kcal/mol
  CC[C@H]1[C@H](C)N1[C]F.CO   energy change +30.5 ± 0.7 kcal/mol, activation energy 110.7 ± 0.7 kcal/mol
**NCCNN**
  N.N=CCN   energy change -12.9 ± 0.3 kcal/mol, activation energy 71.5 ± 0.3 kcal/mol
  C=CN.NN   energy change +15.8 ± 0.3 kcal/mol, activation energy 77.9 ± 0.4 kcal/mol
  N=CCNN.[H][H]   energy change +31.5 ± 0.3 kcal/mol, activation energy 107.8 ± 0.3 kcal/mol
**C/C=C(/C=C/F)CC**
  CCC1=C[C@H](F)[C@H]1C   energy change +5.4 ± 0.6 kcal/mol, activation energy 37.1 ± 0.6 kcal/mol
  C#C/C(=C/C)CC.F   energy change +24.4 ± 0.6 kcal/mol, activation energy 75.7 ± 0.6 kcal/mol
  C.C=CC(=C)/C=C/F   energy change +22.0 ± 0.6 kcal/mol, activation energy 82.3 ± 2.1 kcal/mol
**C=CC1=CC1O.N=C/C=C(\S)Cl**
  C=C[C@]1([C@@H](C=N)C(=S)Cl)C[C@@H]1O   energy change -38.4 ± 0.8 kcal/mol, activation energy 22.1 ± 0.8 kcal/mol
  C[C@H](C1=C[C@@H]1O)[C@@H](C=N)C(=S)Cl   energy change -21.9 ± 0.8 kcal/mol, activation energy 25.7 ± 0.8 kcal/mol
  N=C[C@H]1CC=C2[C@H](O)[C@H]2[C@]1(S)Cl   energy change -33.6 ± 0.8 kcal/mol, activation energy 28.6 ± 0.9 kcal/mol